Loss of propene, calculated reaction energy and barrier (gas phase, electronic energies; products apart, ions in contact; closed-shell steps only; ±0.6 kcal/mol)

reaction energy, barrier in kcal/mol
CC(C)CN=C=[NH+]C(C)(C)C → C=CC.C=N/C=[NH+]\C(C)(C)C: 23, 44
CC(C)OC1=NCC1 → C=CC.O=C1CCN1: 4, 47
CC#CN(N)CCC → C=CC.CC=C=NN: 7, 50
C=C=CN([SiH3])CCC → C=C/C=N\[SiH3].C=CC: 6, 58
CC#CC(Br)(CCC)C(C)=O → C=CC.CC=C=C(Br)C(C)=O: 25, 62
C=C(C)C(=O)NCCC → C=C(C)C(=N)O.C=CC: 30, 64
CCCC(=C=N)COC → C=CC.COCC#CN: 37, 64
CC(C)OC1=NCC1 → C=CC.OC1=NCC1: 20, 64
C=CCC(=C)/N=C(\S)NC → C=C=NC(=S)NC.C=CC: 22, 65
CCCOC1OBC(=O)O1 → C=CC.O=C1BOC(O)O1: 15, 69
CC#CN(N)CCC → C=CC.CC#CNN: 21, 81
CCCC#CCCl → C#CCCl.C=CC: 28, 111